Isomers by computed energy, eV (gas phase, no zero-point energy; best shapes found)

isomer,energy
C#C[C@](C)(C(=O)CC)[C@H](C)F,0.00
C#C/C(=C(\CC)OC)C(C)F,0.89 ± 0.03
C=C=C(C(C)F)C1(OC)CC1,1.36 ± 0.03

---

isomer,energy
C#C/C=C(/C)N=C,0.00
CC1=NCC=C=C1,0.26 ± 0.02
CC1=CC#CCN1,1.01 ± 0.02

---

isomer,energy
CC1=CNCC(C)=C1N,0.00
C=C(C)C(=N)/C(C)=C\N,0.31 ± 0.03
C=C(C)/C(N)=C(\C)C=N,0.32 ± 0.03
C=C(C=N)C(N)=C(C)C,0.59 ± 0.03

---

isomer,energy
CC1=CCOC1(O)F,0.00
C=CC(C)(O)C(=O)F,0.11 ± 0.02
C[C@]1(C(=O)F)C[C@H]1O,0.29 ± 0.02
C[C@H]1C[C@]1(O)C(=O)F,0.31 ± 0.02
C[C@H]1O[C@@]1(C)C(=O)F,0.49 ± 0.02

---

isomer,energy
C/N=C(/C)P(C)O,0.00
C/C=[N+](\C)P(C)[O-],0.04 ± 0.02
C/C=[N+](/C)P(C)[O-],0.14 ± 0.02
CC1N(C)OP1C,1.84 ± 0.02
C=PC(C)N(C)O,2.66 ± 0.02
C/C=[P+](/C)O[N-]C,3.90 ± 0.09

---

isomer,energy
NC1=CC(=O)SC1,0.00
N=C1CSC(=O)C1,0.36 ± 0.02
N/C(C=C=O)=C/S,1.55 ± 0.02
NC(C=S)C=C=O,1.92 ± 0.02
NC1=C=C(O)SC1,2.22 ± 0.02